Calculated reaction energies (gas phase, no zero-point energy; reactants and products apart; from a machine-learned potential)

{"reactant": "O=C1COC1(O)Cl", "reactions_kj_mol": [{"product": "Cl.O=C1COC1=O", "reaction_energy": -15, "error": 2, "type": "loss of hydrogen chloride"}, {"product": "O=C(Cl)C1(O)CO1", "reaction_energy": -8, "error": 2}, {"product": "O[C@]12OC[C@@]1(Cl)O2", "reaction_energy": 120, "error": 2}, {"product": "O=C(Cl)C(=O)CO", "reaction_energy": -73, "error": 2}, {"product": "O=C(O)C1(Cl)CO1", "reaction_energy": -32, "error": 2}]}
{"reactant": "C=C(C=O)CCl.CC(=O)NN1NO1", "reactions_kj_mol": [{"product": "CC(=O)N/N=[NH+]\\OC/C(=C/[O-])CCl", "reaction_energy": -22, "error": 9}, {"product": "C=C(CCl)C(O)O/C(C)=N\\N1NO1", "reaction_energy": 21, "error": 4, "type": "addition"}]}
{"reactant": "C/N=C(\\OC)OCN", "reactions_kj_mol": [{"product": "C=N.CNC(=O)OC", "reaction_energy": -6, "error": 2}, {"product": "CN=C=O.COCN", "reaction_energy": 23, "error": 2}]}
{"reactant": "CO/C(C)=C(/N)N=C=C=N[SiH3]", "reactions_kj_mol": [{"product": "CC(=O)/C(N)=N\\C(C)=C=N[SiH3]", "reaction_energy": -209, "error": 3, "type": "[1,5] shift of a group"}, {"product": "C=C(OC)C1(N)N=C1/C=N/[SiH3]", "reaction_energy": -34, "error": 3}]}
{"reactant": "N=CON1C=CCC1", "reactions_kj_mol": [{"product": "O=CNC1C=NCC1", "reaction_energy": -220, "error": 2, "type": "[3,3] sigmatropic shift"}, {"product": "C1=NCCC1.N=C=O", "reaction_energy": -192, "error": 2, "type": "loss of isocyanic acid"}, {"product": "O=CNN1C=CCC1", "reaction_energy": -103, "error": 2, "type": "[1,3] shift of a group"}, {"product": "O=CN[C@H]1[C@H]2CCN12", "reaction_energy": -55, "error": 2}, {"product": "C1=CCCN=1.NC=O", "reaction_energy": 136, "error": 9}, {"product": "N[C@H]1ON2CC=C[C@@H]12", "reaction_energy": 26, "error": 2}]}
{"reactant": "CN/C=C(/N)F.N=C(P)CPCl", "reactions_kj_mol": [{"product": "CN[C@H](C(=N)F)[C@@](N)(P)CPCl", "reaction_energy": -105, "error": 4, "type": "addition"}, {"product": "CN[C@H](C(=N)F)[C@](N)(P)CPCl", "reaction_energy": -106, "error": 4, "type": "addition"}, {"product": "C/N=C\\[C@](N)(F)[C@@](N)(P)CPCl", "reaction_energy": -77, "error": 4, "type": "addition"}, {"product": "C/N=C\\[C@](N)(F)[C@](N)(P)CPCl", "reaction_energy": -72, "error": 4, "type": "addition"}]}